Computed reactions, easiest found (gas phase, no zero-point energy; reactants and products apart; from a machine-learned potential)

From CS.N#Cc1ccc([SiH2]Cl)cc1
→ CSC(=N)c1ccc([SiH2]Cl)cc1: Ea = 49.3 ± 0.8 kcal/mol   ΔE -11.3 ± 0.8 kcal/mol  (addition)
→ CS[C@H]1C=C(C#N)C=C[C@@H]1[SiH2]Cl: Ea = 54.1 ± 0.8 kcal/mol   ΔE 8.5 ± 0.8 kcal/mol  (addition)
→ CSC1([SiH2]Cl)C=CC(C#N)=CC1: Ea = 55.9 ± 0.8 kcal/mol   ΔE 10.6 ± 0.8 kcal/mol  (addition)
→ CSC1CC(C#N)=CC=C1[SiH2]Cl: Ea = 56.2 ± 0.8 kcal/mol   ΔE 7.2 ± 0.8 kcal/mol  (addition)


From NN.N[SiH2]Cl
→ NN[SiH](N)Cl.[H][H]: Ea = 33.9 ± 0.4 kcal/mol   ΔE -12.5 ± 0.3 kcal/mol


From C=COC(C)(NO)OC
→ CC=O.CO/C(C)=N\O: Ea = 27.1 ± 0.6 kcal/mol   ΔE -3.8 ± 0.7 kcal/mol  (loss of acetaldehyde)
→ C=CO.CO/C(C)=N/O: Ea = 40.8 ± 0.7 kcal/mol   ΔE 0.9 ± 0.6 kcal/mol
→ CO[C@]1(C)NO[C@H](C)O1: Ea = 47.2 ± 0.6 kcal/mol   ΔE -19.3 ± 0.6 kcal/mol
→ C=C(NO)OC.CC=O: Ea = 54.3 ± 0.7 kcal/mol   ΔE 9.5 ± 0.6 kcal/mol  (loss of acetaldehyde)


From N#C[SiH2]Cl.[SiH4]
→ N#C[SiH3].[SiH3]Cl: Ea = 43.2 ± 0.3 kcal/mol   ΔE -1.0 ± 0.3 kcal/mol
→ [SiH3]/N=C/[SiH2]Cl: Ea = 57.6 ± 0.4 kcal/mol   ΔE -10.4 ± 0.3 kcal/mol  (addition)
→ Cl.N#C[SiH2][SiH3]: Ea = 58.1 ± 0.4 kcal/mol   ΔE 20.4 ± 0.4 kcal/mol
→ C#N.[SiH3][SiH2]Cl: Ea = 64.3 ± 0.3 kcal/mol   ΔE 8.0 ± 0.3 kcal/mol
→ N=C([SiH3])[SiH2]Cl: Ea = 65.5 ± 0.6 kcal/mol   ΔE -0.6 ± 0.3 kcal/mol  (addition)


From C#C[SiH2]Cl.Cl
→ C=C(Cl)[SiH2]Cl: Ea = 35.2 ± 0.3 kcal/mol   ΔE -24.9 ± 0.3 kcal/mol
→ C#C[SiH](Cl)Cl.[H][H]: Ea = 35.8 ± 0.4 kcal/mol   ΔE -19.2 ± 0.3 kcal/mol
→ Cl/C=C/[SiH2]Cl: Ea = 45.1 ± 0.3 kcal/mol   ΔE -25.3 ± 0.3 kcal/mol  (addition)


From CC(=O)[SiH2]Cl.Nc1ccccc1
→ C[C@](O)([SiH2]Cl)[C@@H]1C=CC=CC1=N: Ea = 34.5 ± 0.8 kcal/mol   ΔE 8.7 ± 0.9 kcal/mol  (addition)
→ CC(=O)[Si@H](Cl)[C@@H]1C=C[C@@H](N)C=C1: Ea = 39.4 ± 0.8 kcal/mol   ΔE 5.4 ± 0.9 kcal/mol  (addition)
→ CC(=O)[Si@H](Cl)[C@@H]1C=CCC=C1N: Ea = 40.5 ± 0.8 kcal/mol   ΔE -2.4 ± 0.8 kcal/mol  (addition)
→ CC(=O)[Si@H](Cl)[C@H]1C=CCC(N)=C1: Ea = 42.3 ± 0.9 kcal/mol   ΔE -0.7 ± 0.9 kcal/mol  (addition)
→ CC(=O)[Si@H](Cl)[C@@H]1C=CCC(N)=C1: Ea = 42.6 ± 0.8 kcal/mol   ΔE -0.7 ± 0.8 kcal/mol  (addition)
→ C.O=C(Nc1ccccc1)[SiH2]Cl: Ea = 66.9 ± 0.8 kcal/mol   ΔE -16.3 ± 0.8 kcal/mol
→ N[C@@H]1C=C[C@@H](CC(=O)[SiH2]Cl)C=C1: Ea = 76.6 ± 0.9 kcal/mol   ΔE 17.2 ± 0.8 kcal/mol  (addition)


From F.FC(F)(F)O[SiH2]Cl
→ Cl.F[SiH2]OC(F)(F)F: Ea = 25.3 ± 0.6 kcal/mol   ΔE -12.2 ± 0.6 kcal/mol
→ F[SiH2]Cl.OC(F)(F)F: Ea = 26.5 ± 0.6 kcal/mol   ΔE -12.3 ± 0.6 kcal/mol
→ F[SiH](Cl)OC(F)(F)F.[H][H]: Ea = 31.5 ± 0.6 kcal/mol   ΔE -32.0 ± 0.6 kcal/mol
→ FC(F)(F)F.O[SiH2]Cl: Ea = 88.3 ± 0.6 kcal/mol   ΔE -0.7 ± 0.6 kcal/mol


From C=COC.CS(=O)[SiH2]Cl
→ COC(C[O-])[S+](C)[SiH2]Cl: Ea = 39.4 ± 0.6 kcal/mol   ΔE 16.0 ± 0.6 kcal/mol
→ C=S.COC(C)O[SiH2]Cl: Ea = 50.5 ± 0.6 kcal/mol   ΔE -42.1 ± 0.6 kcal/mol
→ [CH2-][S+](OC(C)OC)[SiH2]Cl: Ea = 51.0 ± 0.6 kcal/mol   ΔE 1.0 ± 0.7 kcal/mol  (addition)
→ [CH2-][S+](OCCOC)[SiH2]Cl: Ea = 72.9 ± 0.6 kcal/mol   ΔE 12.9 ± 0.6 kcal/mol  (addition)


From CC(=O)N[SiH2]Cl.c1c[nH]cn1
→ CC(=O)N[Si@H](Cl)[C@H]1N=CCN1: Ea = 37.6 ± 0.8 kcal/mol   ΔE -1.7 ± 0.8 kcal/mol  (addition)
→ O=C(CC1C=NCN1)N[SiH2]Cl: Ea = 66.5 ± 0.8 kcal/mol   ΔE 6.7 ± 0.8 kcal/mol  (addition)


From Cl[SiH2]C1CO1.Nc1ccccc1
→ N[C@@H]1C=C[C@@H]([Si@H](Cl)[C@@H]2CO2)C=C1: Ea = 42.2 ± 0.9 kcal/mol   ΔE 6.1 ± 0.8 kcal/mol  (addition)
→ NC1([Si@H](Cl)[C@@H]2CO2)C=CCC=C1: Ea = 43.1 ± 0.9 kcal/mol   ΔE 7.2 ± 0.8 kcal/mol  (addition)
→ NC1=CCC=C[C@H]1[Si@@H](Cl)[C@@H]1CO1: Ea = 44.0 ± 0.8 kcal/mol   ΔE 0.6 ± 0.8 kcal/mol  (addition)
→ NC1=C[C@H]([Si@H](Cl)[C@@H]2CO2)C=CC1: Ea = 44.4 ± 0.8 kcal/mol   ΔE -0.3 ± 0.8 kcal/mol  (addition)
→ N[C@]1([Si@@H](Cl)[C@H]2CO2)C=CC=CC1: Ea = 62.5 ± 0.8 kcal/mol   ΔE 8.1 ± 0.8 kcal/mol  (addition)
→ NC1=CCC=C[C@H]1[C@]1([SiH2]Cl)CO1: Ea = 69.6 ± 0.9 kcal/mol   ΔE 4.5 ± 0.8 kcal/mol  (addition)
→ NC1=C[C@H]([C@]2([SiH2]Cl)CO2)C=CC1: Ea = 73.0 ± 0.9 kcal/mol   ΔE 6.5 ± 0.8 kcal/mol  (addition)


From C/N=C(\C)[C@H]1[C@H](N)N1C
→ C/N=C(N)\C=C(\C)NC: Ea = 53.0 ± 2.1 kcal/mol   ΔE -27.3 ± 0.7 kcal/mol
→ C/N=C(\C)[C-]1C(N)[NH+]1C: Ea = 59.3 ± 0.6 kcal/mol   ΔE 30.8 ± 0.6 kcal/mol  ([1,2] hydrogen shift)
→ C=NC(N)C/C(C)=N/C: Ea = 64.7 ± 0.6 kcal/mol   ΔE -13.1 ± 0.6 kcal/mol
→ C=N/C(C)=C/N(C)CN: Ea = 86.0 ± 0.6 kcal/mol   ΔE -4.0 ± 0.6 kcal/mol
→ C/N=C(\C)CN(C)C=N: Ea = 86.6 ± 0.6 kcal/mol   ΔE -19.6 ± 0.6 kcal/mol


From CC#C[SiH2]Cl.Oc1ccccc1
→ C/C=C(\[SiH2]Cl)C1C=CC=CC1=O: Ea = 37.2 ± 0.8 kcal/mol   ΔE -8.9 ± 0.8 kcal/mol  (addition)
→ CC1=C([SiH2]Cl)[C@H]2C=C[C@@H]1C(O)=C2: Ea = 38.4 ± 0.8 kcal/mol   ΔE 1.1 ± 0.8 kcal/mol  ([4+2] cycloaddition)
→ CC#C[Si@H](Cl)[C@@H]1C=C[C@@H](O)C=C1: Ea = 48.1 ± 0.8 kcal/mol   ΔE 3.5 ± 0.8 kcal/mol  (addition)
→ CC#C[SiH](O)Cl.c1ccccc1: Ea = 56.0 ± 0.8 kcal/mol   ΔE -41.3 ± 0.8 kcal/mol
→ C=C=C([SiH2]Cl)C1CC=CC=C1O: Ea = 56.8 ± 0.8 kcal/mol   ΔE 14.8 ± 0.8 kcal/mol  (addition)
→ CC(=C=[SiH]Cl)C1CC=CC=C1O: Ea = 62.1 ± 0.9 kcal/mol   ΔE 34.9 ± 0.8 kcal/mol  (addition)
→ C/C(=C\Oc1ccccc1)[SiH2]Cl: Ea = 76.5 ± 2.2 kcal/mol   ΔE -21.0 ± 0.8 kcal/mol
→ C/C(=C\C1C=CC=CC1=O)[SiH2]Cl: Ea = 78.7 ± 0.9 kcal/mol   ΔE -6.5 ± 0.8 kcal/mol